Loss of acetylene, calculated (gas phase, electronic energies; products apart; closed-shell steps only; machine-learned potential, ±3 kJ/mol)

reaction energy, barrier in kJ/mol
C=CS/C(=C\C)SCC>>C#C.CCSC(=S)CC  118  238
C#CC1(N)CCOC1=O>>C#C.N=C1CCOC1=O  86  315
C=CNC(=O)/C(C)=N/C>>C#C.C/N=C(\C)C(=N)O  219  323
C=CC/C(C)=N\S>>C#C.C=C(C)NS  194  328
C#C[C@@](O)(Cl)[C@@H](C)N=C>>C#C.C=NC(C)C(=O)Cl  44  346
C=CN1CNC(PC)=N1>>C#C.CPC1N=NCN1  194  353